Easiest reactions found, calculated (gas phase, no zero-point energy; products apart; closed-shell steps only; machine-learned potential, ±0.6 kcal/mol)

**O=C(CC(F)(F)F)OO**

| product | barrier (kcal/mol) | reaction energy (kcal/mol) | kind |
|---|---|---|---|
| F.O=C(C=C(F)F)OO | 71 | 28 | loss of hydrogen fluoride |
| OO/C(O)=C/C(F)(F)F | 74 | 25 | [1,3] hydrogen shift |
| C=C(F)F.O=C(F)OO | 80 | 36 |  |
| O=C(OO)C(F)(F)CF | 113 | 21 |  |